Calculated reaction path (gas phase, electronic energies; ±0.8 kcal/mol)

C=C1CN=C=C(Cl)/C1=C(/C)O → C=C1C[N+]#CC(Cl)/C1=C(/C)[O-] ([1,4] hydrogen shift)

Start (Å)
C -1.139 -1.339 -1.005
C -0.439 -0.196 -0.969
C -0.488 0.695 -2.223
N -0.217 2.107 -1.818
C 0.843 2.078 -1.169
C 1.453 1.231 -0.339
Cl 3.156 1.119 -0.084
C 0.467 0.235 0.129
C 0.381 -0.133 1.431
C -0.633 -1.037 2.042
O 1.242 0.326 2.366
H -1.775 -1.560 -1.851
H -1.071 -2.090 -0.235
H -1.465 0.636 -2.694
H 0.271 0.364 -2.932
H -0.321 -2.080 1.978
H -0.728 -0.779 3.095
H -1.595 -0.936 1.549
H 1.936 0.849 1.947

Saddle point (Å), 26 kcal/mol above the start
C -0.751 -1.535 -1.183
C -0.248 -0.306 -0.999
C -0.571 0.764 -2.060
N 0.092 2.065 -1.722
C 0.923 1.915 -0.872
C 1.605 1.190 0.075
Cl 3.279 0.797 -0.357
C 0.532 0.119 0.163
C 0.224 -0.038 1.524
C -0.764 -1.023 2.051
O 0.863 0.698 2.352
H -1.405 -1.752 -2.017
H -0.519 -2.346 -0.511
H -1.639 0.963 -2.127
H -0.210 0.471 -3.043
H -0.282 -1.992 2.177
H -1.122 -0.689 3.020
H -1.594 -1.149 1.357
H 1.464 1.333 1.390

Product (Å), 5 kcal/mol from the start
C 0.071 -1.724 -1.263
C 0.057 -0.451 -0.865
C -0.612 0.629 -1.735
N 0.194 1.832 -1.638
C 1.011 2.049 -0.775
C 1.697 1.051 0.243
Cl 3.175 0.517 -0.581
C 0.633 0.087 0.368
C -0.152 0.161 1.612
C -1.316 -0.784 1.769
O 0.147 0.949 2.500
H -0.410 -2.027 -2.184
H 0.557 -2.488 -0.676
H -1.607 0.879 -1.362
H -0.703 0.311 -2.770
H -0.999 -1.816 1.624
H -1.735 -0.657 2.761
H -2.077 -0.575 1.017
H 1.946 1.540 1.174

Changing bonds at start, saddle and product (Å; atoms numbered as listed): O11–H19 0.96, 1.30, 2.31; C6–H19 2.37, 1.33, 1.08


CN=C=C(C)[N+]1(C)[BH2-]CC1 → BN(C)C(C)=C=NC.C=C (retro-[2+2] cycloaddition)

Start (Å)
B -0.546 0.670 1.779
C -1.834 0.100 0.952
C -0.977 -1.119 0.628
N 0.351 -0.443 0.849
C 1.354 -1.289 1.510
C 0.889 0.171 -0.355
C 2.069 1.081 -0.192
C 0.314 -0.025 -1.522
N -0.163 -0.230 -2.630
C -1.257 0.604 -3.130
H -0.142 1.790 1.618
H -0.467 0.255 2.909
H -2.741 -0.134 1.501
H -2.098 0.662 0.056
H -1.036 -1.600 -0.350
H -1.067 -1.879 1.401
H 1.656 -2.103 0.850
H 0.917 -1.680 2.423
H 2.223 -0.690 1.771
H 1.875 1.796 0.606
H 2.247 1.626 -1.115
H 2.978 0.527 0.048
H -1.530 1.398 -2.434
H -0.951 1.032 -4.081
H -2.115 -0.039 -3.312

Saddle point (Å), 34 kcal/mol above the start
B -0.468 0.524 1.639
C -2.192 0.141 1.079
C -1.525 -0.985 0.622
N 0.463 -0.408 0.804
C 1.376 -1.262 1.543
C 1.036 0.178 -0.366
C 2.183 1.136 -0.202
C 0.527 -0.099 -1.550
N 0.075 -0.391 -2.654
C -1.030 0.392 -3.210
H -0.361 1.696 1.397
H -0.455 0.206 2.795
H -2.705 0.108 2.026
H -2.534 0.867 0.358
H -1.370 -1.168 -0.431
H -1.391 -1.841 1.267
H 1.889 -1.945 0.865
H 0.812 -1.845 2.271
H 2.125 -0.687 2.098
H 1.902 1.934 0.486
H 2.463 1.577 -1.156
H 3.057 0.626 0.208
H -1.340 1.204 -2.550
H -0.715 0.799 -4.168
H -1.869 -0.276 -3.391

Product (Å), -3 kcal/mol from the start
B -0.180 0.549 1.751
C -2.932 -0.723 0.361
C -2.173 -1.759 0.011
N 0.922 -0.000 1.103
C 1.646 -1.163 1.603
C 1.393 0.489 -0.158
C 2.739 1.148 -0.219
C 0.611 0.358 -1.210
N -0.091 0.167 -2.195
C -1.123 1.136 -2.562
H -0.709 1.502 1.272
H -0.538 0.063 2.779
H -3.299 -0.607 1.372
H -3.203 0.044 -0.349
H -1.792 -1.869 -0.994
H -1.900 -2.520 0.728
H 1.554 -1.997 0.906
H 1.232 -1.449 2.564
H 2.706 -0.937 1.731
H 2.768 2.005 0.455
H 2.956 1.489 -1.229
H 3.531 0.459 0.080
H -1.177 1.973 -1.864
H -0.910 1.503 -3.564
H -2.079 0.619 -2.591

Bond lengths, start to saddle to product (Å; atoms in order): B1–C2 1.63, 1.85, 3.33; C3–N4 1.51, 2.08, 3.72